Calculated reactions (electronic energies, gas phase; relative to separate molecules; closed-shell steps only; machine-learned potential)

C=CC(=N)CS.FC1NNCS1

| product | barrier (kcal/mol) | kind |
|---|---|---|
| N/C(=C/CN1NCSC1F)CS | 68.7 ± 0.8 | addition |

C[C@@H]1C=C=N[C@H](O)C1

| product | barrier (kcal/mol) | kind |
|---|---|---|
| C/C=C\C#N.C=CO | 19.2 ± 0.6 | retro-[4+2] cycloaddition |
| C#CNC(O)CC=C | 54.5 ± 0.6 |  |

N#CS/C=C\Br

| product | barrier (kcal/mol) | kind |
|---|---|---|
| Br/C=C\C1=NS1 | 64.3 ± 2.1 |  |
| N=C=[S+]/[C-]=C\Br | 87.2 ± 0.4 | [1,4] hydrogen shift |
| C=C(Br)SC#N | 98.4 ± 0.5 |  |

C=C1ON2CC12.NCCN=C=O

| product | barrier (kcal/mol) | kind |
|---|---|---|
| NCC/N=C/OCC1=C2CN2O1 | 98.5 ± 0.8 | addition |

CC(=O)NCF.N[C@@H]1C[C@@H]1C=O

| product | barrier (kcal/mol) | kind |
|---|---|---|
| C/C(=N/CF)O[C@H](O)[C@H]1C[C@H]1N | 42.5 ± 0.8 | addition |
| C/C(=N/CF)O[C@@H](O)[C@H]1C[C@H]1N | 42.5 ± 0.8 | addition |
| CC(=O)N(CF)[C@H](O)[C@H]1C[C@H]1N | 43.7 ± 0.9 | addition |

C=C1[C@@H](C)[C@]2(C#CBr)CCP12

| product | barrier (kcal/mol) | kind |
|---|---|---|
| C=CC(=C)P1CCC1=C=CBr | 43.9 ± 0.8 |  |
| C=PC(=C)C(C)C(=C)C#CBr | 44.1 ± 2.1 |  |

C[C@@H]1C=CCN2[C@@H]1[C@@H]2P

| product | barrier (kcal/mol) | kind |
|---|---|---|
| C[C@@H]1C=CCN[C@@H]1C=P | 40.3 ± 0.6 |  |
| C[C@@H]1C=CC=N[C@@H]1CP | 67.0 ± 2.1 |  |

C=NC(C)(O)N1OO1.NNC(=O)Br

| product | barrier (kcal/mol) | kind |
|---|---|---|
| Br.C=NC(C)(OC(=O)NN)N1OO1 | 30.9 ± 0.9 |  |

C=C(S)S.ONc1cnnnc1Cl

| product | barrier (kcal/mol) | kind |
|---|---|---|
| ONC12C=NN(CC1(S)S)N=C2Cl | 30.1 ± 0.9 | [4+2] cycloaddition |
| ONC1=CN2N=NC1(Cl)CC2(S)S | 31.9 ± 1.0 | [4+2] cycloaddition |
| C=C(S)SC1(Cl)NN=NC=C1NO | 32.6 ± 1.0 | addition |
| ONC1(CC(=S)S)CN=NN=C1Cl | 37.0 ± 0.9 | addition |
| O/N=C1\C(Cl)=NN=NC1CC(S)S | 41.5 ± 0.9 | addition |
| SC(S)CONc1cnnnc1Cl | 49.2 ± 0.9 | addition |

CCSC(C)C(C)C

| product | barrier (kcal/mol) | kind |
|---|---|---|
| C=CC(C)C.CCS | 71.0 ± 0.6 |  |

C=C(Br)C(O)(Cl)OC(=O)CC

| product | barrier (kcal/mol) | kind |
|---|---|---|
| C=C(Br)C(=O)Cl.CCC(=O)O | 15.1 ± 0.8 |  |
| C=C(Br)C(=O)O.CCC(=O)Cl | 31.0 ± 0.8 |  |
| C=C(Br)C(=O)OC(=O)CC.Cl | 32.3 ± 0.8 | loss of hydrogen chloride |
| CCC(=O)OC/C(Br)=C(\O)Cl | 44.6 ± 0.8 | [3,3] sigmatropic shift |
| C/C=C1/OC[C@@H](Br)[C@](O)(Cl)O1 | 76.0 ± 0.8 |  |

CCCc1ccn[pH]c1=O

| product | barrier (kcal/mol) | kind |
|---|---|---|
| CCCC1C=CN=PC1=O | 37.6 ± 0.7 | [1,5] hydrogen shift |
| CCCc1cc[nH+]pc1[O-] | 39.9 ± 0.7 | [1,2] hydrogen shift |
| CCCc1ccnpc1O | 43.8 ± 0.7 | hydrogen shift |
| C=C.C=C1CC=NPC1=O | 61.8 ± 0.7 | loss of ethylene |
| CCC[C@@]12C[C@@H]1N=PC2=O | 61.8 ± 2.1 |  |
| C[C@@H]1C[C@]12C=CNPC2=O | 70.4 ± 0.7 |  |